[1,2] hydrogen shift, calculated reaction energy (gas phase, no zero-point energy; closed-shell steps only; from a machine-learned potential, ±0.5 kcal/mol)

reaction energy in kcal/mol
CCC1C/C(=N\O)CC1=S → CCC1C/C(=[NH+]\[O-])CC1=S: 12.4
C=C=c1[nH]nnc1=C → C=C=c1[n-][nH+]nc1=C: 8.4
C1=NCCN1 → [C]1NCCN1: 21.8
CN(C)CC(N)=O → [CH2-][NH+](C)CC(N)=O: 60.4
CCC1[SiH2]CCN1C → CCC1[SiH2]C[CH-][NH+]1C: 56.2
C/N=C(/Cl)C=N → C=[NH+][C-](Cl)C=N: 16.3